[R]C=CC(=O)OC with ammonia (addition): calculated barriers for 5 substituents R (gas phase, no zero-point energy; relative to separate molecules; lowest routes found; ±0.6 kcal/mol)

R = 2-hydroxyethyl: COC(=O)/C=C/CCO.N → COC(N)(O)/C=C/CCO

| R | barrier (kcal/mol) | reaction energy (kcal/mol) |
|---|---|---|
| 2-hydroxyethyl | 46.5 | 8.5 |
| fluoro | 45.8 | 7.7 |
| silyl | 45.2 | 7.3 |
| H | 44.5 | 7.7 |
| cyanomethyl | 44.4 | 7.7 |